Calculated reactions, lowest barriers found (gas phase, no zero-point energy; products apart; machine-learned potential, ±2 kJ/mol)

product, reaction energy, barrier (kJ/mol)

# O[C@@]12N[C@@H]1NCNO2
N=C(O)C1NCNO1	-92	123
C=N.N=CNC(=O)O	-258	141
NC1NCNOC1=O	-118	153
NC1(O)C=NCNO1	-92	243
ONCNC1N=C1O	64	268